Calculated reaction energies (electronic energies, gas phase; products apart; closed-shell steps only; ±0.6 kcal/mol)

reaction, reaction energy (kcal/mol)
CCC[C@H](NC)[C@H](C)OC>>C/C=C(\CCC)NC.CO,12.4
CC1=C(CO)OC1F>>C/C(=C\F)C(=O)CO,-25.4
CC1=C(CO)OC1F>>CC#CCO.O=CF,5.5
CC1=C(CO)OC1F>>C[C@H]1[C@H](F)O[C@@]12CO2,-0.8
CC1=C(CO)OC1F>>CC1=CO/C1=C\O.F,16.0
CC1=C(CO)OC1F>>C=C1OC(F)C1=C.O,6.2